Computed reactions and their energies (electronic energies, gas phase; products apart; closed-shell steps only; machine-learned potential)

**CC[C@H](CO)[C@H](C)F**

| product | reaction energy (kcal/mol) |
|---|---|
| C=CC(CC)CO.F | 16.9 ± 0.6 |
| C/C=C(\CC)CO.F | 14.0 ± 0.6 |
| C=C(CC)C(C)F.O | 11.0 ± 0.6 |
| CC[C@H](C)[C@@H](F)CO | 0.3 ± 0.6 |
| C=O.CCCC(C)F | 18.5 ± 0.6 |

**CN(O)C(F)C(=O)F**

| product | reaction energy (kcal/mol) |
|---|---|
| CN1OC(=O)C1F.F | 14.4 ± 0.6 |
| C/N=C(\F)C(=O)F.O | -26.1 ± 0.6 |
| C/N=C(/F)C(=O)F.O | -23.7 ± 0.6 |
| C=NC(F)C(=O)F.O | -21.1 ± 0.6 |
| C=NO.O/C(F)=C/F | 39.1 ± 0.6 |
| C=NO.O/C(F)=C\F | 36.5 ± 0.6 |
| CN(O)C(F)F.[C-]#[O+] | 5.2 ± 0.6 |

**C[C@@H]1C[C@H](Cl)C(=S)[C@@H](N=S)C1**

| product | reaction energy (kcal/mol) |
|---|---|
| C[C@H]1CC2=NSS[C@@H]2[C@@H](Cl)C1 | -43.5 ± 2.2 |
| C[C@@H]1CC(Cl)=C2SSN[C@H]2C1 | -35.0 ± 2.2 |
| C[C@H]1C/C(=N/S)C(=S)[C@@H](Cl)C1 | -17.5 ± 2.1 |
| C[C@H]1CC2=C(SN2S)[C@@H](Cl)C1 | -0.6 ± 2.1 |
| C[C@H]1CC(N=S)=C(S)[C@@H](Cl)C1 | -10.0 ± 2.1 |

**C=C=C=CC(O)(S)SNO**

| product | reaction energy (kcal/mol) |
|---|---|
| C=C=C=CC(O)=S.O[NH2+][S-] | 16.8 ± 0.8 |
| C=C=C=CC(=S)SNO.O | 5.3 ± 0.7 |
| C=C=C=CC(=O)SNO.S | 2.5 ± 0.7 |
| C=C=C=CC(O)(S)S.N=O | 27.0 ± 0.7 |

**CCC1(C)NSC(=O)N1N**

| product | reaction energy (kcal/mol) |
|---|---|
| CCC(C)(NS)N1NC1=O | 42.4 ± 0.7 |
| C.CCc1nsc(=O)n1N | -1.0 ± 0.7 |
| C[C@]12CC[C@](O)(SN1)N2N | 18.3 ± 0.7 |
| CC.Cc1nsc(=O)n1N | 1.1 ± 0.7 |

**C#CC/C=C/C=[O+]/[B-](F)(F)F**

| product | reaction energy (kcal/mol) |
|---|---|
| C#CCC1C=C[O+]1[B-](F)(F)F | 25.5 ± 0.8 |
| F[B-](F)(F)/[O+]=C/C1C=CC=C1 | -30.5 ± 0.8 |